Loss of methylamine, calculated (gas phase, electronic energies; products apart; closed-shell steps only; machine-learned potential)

barrier, reaction energy in kcal/mol
- CNOCC(NC)C(C)=N → CN.CNC1COCC1=N: 72 ± 2, -19 ± 1
- COC(N)(CC(F)(F)F)OC → CN.COC(=O)CC(F)(F)F: 71 ± 1, -5 ± 1
- CN[C@H](O)[C@](C)(Br)OC → CN.COC(C)(Br)C=O: 47 ± 1, 17 ± 1
- COC(C)(N)OC → CN.COC(C)=O: 71 ± 1, -6 ± 1
- C=CC(O)(CCC)NC → C=CC(=O)CCC.CN: 39 ± 1, 8 ± 1
- CCCC(N)(OC)OC → CCCC(=O)OC.CN: 71 ± 1, -8 ± 1
- C=CC(O)(CCC)NC → C=C/C(O)=C/CC.CN: 72 ± 1, 17 ± 1